Computed reactions and their energies (gas phase, electronic energies; reactants and products apart; closed-shell steps only; ±0.8 kcal/mol)

reaction, reaction energy (kcal/mol)
C[C@@H]1[C@H](Br)C(=C=O)[C@@H]1C -> C=C[C@H](C)[C@H](Br)C#CO | +28
C[C@@H]1[C@H](Br)C(=C=O)[C@@H]1C -> C/C=C\C.O=C=C=CBr | +35
CC1NC1=C=O.S=c1ocn[nH]oo1 -> C[C@@H]1N=C1C(=O)[C@@]1(S)OC=NNOO1 | -26
CC1NC1=C=O.S=c1ocn[nH]oo1 -> C[C@@H]1N=C1C(=O)[C@]1(S)OC=NNOO1 | -23
C#C/N=C/SC.CN(N)CCP -> C=C=NC(PCCN(C)N)SC | -30
C#C/N=C/SC.CN(N)CCP -> C=C=N[C@@H](SC)[C@@H](CP)N(C)N | -28
C#C/N=C/SC.CN(N)CCP -> CSCN=C=CPCCN(C)N | -31